Loss of ethanol, calculated reaction energy (gas phase, electronic energies; products apart; closed-shell steps only; ±3 kJ/mol)

reaction energy in kJ/mol
CC#CC(C)NOCC → CC#CC(C)=N.CCO: -102
CCOC(=N)C(C)OC → CCO.COC(C)C#N: 66
C=C(/C=C(\O)CC)CCO → C=C=CC(=O)CC.CCO: 113
CCOC(=N)C(C)OC → CCO.COC(C)=C=N: 185
CCOC(C)(Br)OC → C=C(Br)OC.CCO: 123
CCC([SiH3])(S)CCO → CCC([SiH3])=S.CCO: 82
CCO/C(=C\O)NC(C)N → CC(N)N=C=CO.CCO: 126
CCOC1(C)CC=C1C → C=C1CC=C1C.CCO: 80